Retro-[2+2] cycloaddition, calculated (gas phase, electronic energies; products apart; closed-shell steps only)

(reaction energy, barrier; kcal/mol)
CC(=S)[C@H]1OC[C@H]1C | C=CC.CC(=S)C=O | 6.3 ± 0.6 | 65.5 ± 0.6
C[C@]1(F)OC[C@H]1F | C=CF.CC(=O)F | -4.7 ± 0.5 | 63.3 ± 0.5
C[C@H]1C(=O)P(F)[C@@H]1O | C/C=C/O.O=C=PF | 27.3 ± 0.6 | 32.4 ± 0.6
O=C(O)C=C=C1CCO1 | C=C.O=C=C=CC(=O)O | 10.5 ± 0.4 | 58.5 ± 0.4
C=CC[C@]1(O)C(=O)O[C@H]1C | C=CC/C(O)=C/C.O=C=O | -13.2 ± 0.4 | 47.0 ± 0.4
C[C@H]1C[C@H](F)S1 | C=CC.FC=S | 25.8 ± 0.4 | 59.0 ± 2.0